Computed reactions, easiest found (gas phase, no zero-point energy; reactants and products apart; closed-shell steps only; machine-learned potential)

product, reaction energy, barrier (kJ/mol)

C=C1C[N+]1(C)[BH-]1SC1C
C=C1CN(C)BSC1C	-279 ± 3	204 ± 3


O=C(Cl)c1cc[nH]n1
O=C(Cl)c1ccn[nH]1	-5 ± 2	220 ± 2
O=C(Cl)C1=CCN=N1	126 ± 2	242 ± 2
O=C(Cl)C1=N[NH2+][C-]=C1	320 ± 2	394 ± 2


C#CO[C@@H]1C[C@@H]1CO
C=C=O.OCC1C=C1	33 ± 1	193 ± 1
O=C=CC/C=C\CO	-186 ± 1	205 ± 1
[C]1COC[C@H]2C[C@H]2O1	84 ± 1	264 ± 2
C#CO.OCC1C=C1	173 ± 1	336 ± 1


C=NC(=S)C(C)(C)O
CC(C)=O.CN=C=S	-18 ± 2	183 ± 2
C=[NH+]C1([S-])OC1(C)C	159 ± 2	184 ± 2
C=C(C)O.CN=C=S	28 ± 2	225 ± 2
CC1(C)OCNC1=S	-80 ± 2	234 ± 2
CC1(C)OCN=C1S	-47 ± 2	342 ± 2
C.C=NC(=S)C(C)=O	58 ± 2	396 ± 2


SC1=CCNC1
S=C1CCNC1	-13 ± 2	218 ± 2
S=C1C=CNC1.[H][H]	71 ± 2	312 ± 2
C=NC/C=C/S	61 ± 2	341 ± 2


CO/N=C1\CNCN1
CONC1=NCNC1	20 ± 2	230 ± 2
C=NC/C(N)=N\OC	30 ± 2	234 ± 2
CO/N=C1\C[NH2+]C[N-]1	163 ± 3	262 ± 2


CCOC(=N)F.OCBC1=CS1
CCOC#N.F.OCBC1=CS1	86 ± 4	140 ± 4
CCOC(N)(F)OCBC1=CS1	-68 ± 4	174 ± 4


CCc1ncoc1C
[C-]#[N+]/C(CC)=C(/C)O	120 ± 2	293 ± 2
C=C=C(CC)/N=C\O	171 ± 3	343 ± 3
C.C=c1ncoc1=C	135 ± 2	362 ± 9
C=C1OCN=C1CC	64 ± 2	379 ± 2
C=C/C(CC)=N\C=O	87 ± 2	384 ± 2
CC12CCC1=NCO2	167 ± 2	426 ± 2


C/C=C1\SC1F.NCC1C=NO1
C[C@@H]([C@@H]1S[C@@H]1F)N1C=C(CN)O1	-72 ± 4	163 ± 4


NS[C@@H]1C[C@@H]1N.O=C1[C@@H]2[C@H](F)[C@H]12
N=CC[C@@H](SN)[C@H]1C(O)=C[C@H]1F	-228 ± 4	78 ± 4
NS[C@@H]1C[C@@H]1NC(=O)[C@H]1C[C@H]1F	-219 ± 4	136 ± 4


COC1=CCC(N)=N1
COC1=NC(N)C=C1	13 ± 2	143 ± 2
COC1=NC(N)=CC1	-7 ± 2	157 ± 2
COC1=CCC(=N)N1	12 ± 2	234 ± 2
COC1=NC(=N)CC1	-38 ± 2	337 ± 3
C/C=C(\N=C=N)OC	80 ± 2	402 ± 2


CC1=C(Br)C(C)(O)CC1
CC1=CCC(C)=C1Br.O	46 ± 3	268 ± 3
C=C1CCC(C)=C1Br.O	54 ± 3	275 ± 3
C.CC1=CCC(O)=C1Br	74 ± 3	317 ± 3
CC(=O)CC/C(C)=C/Br	35 ± 3	343 ± 3
CC/C(C)=C(/Br)C(C)=O	34 ± 3	364 ± 3
C.CC1=C(Br)C(=O)CC1	22 ± 3	366 ± 3